Addition: 6 computed examples (gas phase, no zero-point energy; relative to separate molecules; closed-shell steps only; from a machine-learned potential, ±4 kJ/mol)

(barrier, reaction energy; kJ/mol)
CC(O)(C(=O)Cl)N1OS1.N/C=C(\Cl)CS → C[C@](O)(N1OS1)[C@](O)(Cl)[C@@H](N)/C(Cl)=C\S: 144, -11
C=CC1NN1.O=CC(=O)O → O=C(O)C(O)CC=C1NN1: 150, -70
C/C=C\SSC.C/N=C(/O)C12[CH-][S+]1O2 → C=N[C@](O)([C@@H](CC)SSC)[C@@]12[CH-][S+]1O2: 167, -58
C=CC(F)NO.CC(C=N)ON → C[C@H](C=N)ONCC[C@@H](F)NO: 197, -98
C=C(Cl)C(=O)O.CC(F)CN → C[C@H](F)CN[C@](C)(Cl)C(=O)O: 216, -103
C/C(C#N)=C\S.O[C@H]1CO[C@H]1S → CC(=C=N)[C@H](S)[C@@H]1O[C@@H](S)[C@H]1O: 337, 1